Calculated barriers (gas phase, electronic energies; from a machine-learned potential, ±2 kJ/mol)

O=C=C[C@H](O)[C@H]1CN1
* C#CO.O=CC1CN1, Ea = 229 kJ/mol
* C=C=O.O=CC1CN1, Ea = 264 kJ/mol
* O=C1C[C@@H]([C@H]2CN2)O1, Ea = 284 kJ/mol
* O=C1C[C@H](O)[C@H]2CN12, Ea = 294 kJ/mol
* OC1=C[C@@H]([C@H]2CN2)O1, Ea = 317 kJ/mol
* NC/C=C(\O)C=C=O, Ea = 320 kJ/mol
* O=C1C[C@H](O)[C@]12CN2, Ea = 324 kJ/mol